Isomers by computed energy, kcal/mol (gas phase, electronic energies; best shapes found; ±0.6 kcal/mol)

isomer,energy
C=C1CCC(C)(Cl)O1,0.0
C=C1C[C@H](Cl)[C@H](C)O1,5.4
C=CC(Cl)CC(C)=O,6.5
C=CC(Cl)CC(=C)O,17.5
CC1=[O+][C-](C)C(Cl)C1,46.7

isomer,energy
C=C1[BH2-][NH2+]C(=C)C1,0.0
C=C1CC2C[BH-]2[NH2+]1,1.9
BC(=C)CC(C)=N,11.6
[BH2-]1[NH2+][C@]23CC[C@@]12C3,39.9